Calculated reactions, lowest barriers found (electronic energies, gas phase; relative to separate molecules; products apart, ions in contact)

Reactions of O=CC1CCC1.[CH2-][S+](C)C

| product | reaction energy (kcal/mol) | barrier (kcal/mol) |
|---|---|---|
| C[S+](C)C.[O-]C=C1CCC1 | -1.1 ± 0.7 | 14.2 ± 0.7 |
| C[S+](C)CCCC/C=C\[O-] | -26.6 ± 0.7 | 57.2 ± 2.1 |

Reactions of C=CC=C=C=S.CC(O)C(=N)O

| product | reaction energy (kcal/mol) | barrier (kcal/mol) |
|---|---|---|
| CC(O)/C(O)=[NH+]/C/C=C\C#C[S-] | -13.8 ± 0.8 | 11.2 ± 0.9 |
| C[C@H](O)[C@@]1(O)CC=CC(=C=S)N1 | -36.1 ± 0.8 | 32.8 ± 0.8 |
| CC(O)C(=N)OC/C=C\C=C=S | -19.9 ± 0.8 | 32.9 ± 0.8 |
| C/C=C/C#C[S-].CC(=[OH+])C(=N)O | 25.4 ± 2.2 | 36.3 ± 2.2 |

Reactions of C[C@H](F)N1CO[C@@H](Cl)C1

| product | reaction energy (kcal/mol) | barrier (kcal/mol) |
|---|---|---|
| C=CN1COC(Cl)C1.F | 18.3 ± 0.6 | 44.3 ± 0.6 |
| CC(F)N1C=COC1.Cl | 21.6 ± 0.6 | 45.9 ± 0.6 |
| CC(F)N(CCl)CC=O | 4.3 ± 0.6 | 52.3 ± 0.6 |
| C=CF.ClC1CNCO1 | 26.7 ± 0.6 | 77.6 ± 0.6 |

Reactions of C=C/C(F)=C(\C)CCl

| product | reaction energy (kcal/mol) | barrier (kcal/mol) |
|---|---|---|
| C=C(CCl)/C(F)=C\C | 5.2 ± 0.6 | 41.6 ± 0.6 |

Reactions of Bn1cccc1O.C#CC(N)Br

| product | reaction energy (kcal/mol) | barrier (kcal/mol) |
|---|---|---|
| BN1C=C[C@H](C(=C)[C@H](N)Br)C1=O | -51.0 ± 0.8 | 23.2 ± 0.8 |
| BN1[C@H]2C=C[C@]1(O)C([C@@H](N)Br)=C2 | -21.1 ± 0.8 | 28.2 ± 0.8 |
| Bn1cccc1OC(=C)C(N)Br | -34.4 ± 0.8 | 52.7 ± 0.8 |
| BN1C=CCC1=O.C#CC(N)Br | -8.4 ± 0.8 | 61.1 ± 0.9 |
| BN1[C@H](N[C@@H](Br)C#C)C=C[C@H]1O | -5.0 ± 0.8 | 61.9 ± 0.8 |

Reactions of CC(N)=[N+]=[N-]

| product | reaction energy (kcal/mol) | barrier (kcal/mol) |
|---|---|---|
| C[C]N.N#N | -20.6 ± 0.4 | 10.1 ± 0.4 |
| C=C(N)N=N | -5.7 ± 0.3 | 41.5 ± 2.0 |
| CC1=N[N-][NH2+]1 | 52.3 ± 0.4 | 54.3 ± 0.4 |

Reactions of C=CC(C)=[N+]=[N-]

| product | reaction energy (kcal/mol) | barrier (kcal/mol) |
|---|---|---|
| CC1=CCN=N1 | -14.3 ± 0.4 | 22.9 ± 0.5 |
| CC1=CC[N+]1=[N-] | 33.9 ± 0.4 | 38.0 ± 0.4 |
| C=CC(=C)N=N | 10.2 ± 0.4 | 53.5 ± 0.5 |
| C=C=C(C)N=N | 20.2 ± 0.4 | 57.4 ± 0.5 |

Reactions of [N-]=[N+]=CCC1CCC1

| product | reaction energy (kcal/mol) | barrier (kcal/mol) |
|---|---|---|
| C=CC1CCC1.N#N | -47.2 ± 0.6 | 33.4 ± 0.6 |
| C1=NN[C@H]2CC[C@H]2C1 | -17.5 ± 0.6 | 52.8 ± 0.6 |
| C#[N+][NH-].C=C1CCC1 | 48.6 ± 0.6 | 63.9 ± 0.6 |
| C1=NN2CCCC2C1 | -34.0 ± 0.6 | 69.3 ± 0.7 |